Calculated reactions, lowest barriers found (gas phase, no zero-point energy)

reaction, barrier, reaction energy (kJ/mol)
C=C([O-])C(F)F>>C=C(O)[C-](F)F  200 ± 2  152 ± 2
C=C([O-])C(F)F>>[CH-]=C(O)C(F)F  259 ± 2  169 ± 2
C=C([O-])C(F)F>>[O-]/C(=C/F)CF  273 ± 9  63 ± 2
C=C([O-])C(F)F>>CC([O-])=C(F)F  274 ± 2  60 ± 2
C=C([O-])C(F)F>>[O-]/C=C\C(F)F  435 ± 2  -26 ± 2